Isomers by computed energy, kcal/mol (electronic energies, gas phase; best shapes found; from a machine-learned potential, ±0.2 kcal/mol)

| isomer | energy |
|---|---|
| C=C1COC(=O)C1 | 0.0 |
| O=C1OC[C@H]2C[C@@H]12 | 4.8 |
| C=C1C=C(O)OC1 | 17.0 |
| C=C(C=O)CC=O | 17.2 |
| C=C(C=C=O)CO | 26.9 |

| isomer | energy |
|---|---|
| OC1CC=CC1 | 0.0 |
| CC1CC=CO1 | 3.6 |
| CC1C=CCO1 | 7.3 |
| C=CC(C)C=O | 7.6 |
| C/C=C\CC=O | 7.6 |
| C=C[C@H]1C[C@H]1O | 25.4 |